Loss of isocyanic acid, calculated (gas phase, no zero-point energy; products apart; closed-shell steps only; from a machine-learned potential, ±0.6 kcal/mol)

reaction energy, barrier in kcal/mol
CC(Cl)C(=N)OC#N → CC(Cl)C#N.N=C=O: -17.2, 18.5
NC(=O)CN=C=S → C=NC=S.N=C=O: 36.9, 81.9
C=C(C)C(CC)(CO)OC#N → C=C(C)/C(=C/C)CO.N=C=O: -7.3, 26.1
NC(=O)CN=C=S → CN=C=S.N=C=O: 15.6, 88.7
C=C(C)C(CC)(CO)OC#N → C=C(C)/C(=C/O)CC.N=C=O: -12.8, 28.4